Calculated reactions, lowest barriers found (electronic energies, gas phase; reactants and products apart; from a machine-learned potential, ±0.03 eV)

{
 "reactant": "C=C1[C@H](C)[C@@H]1Cl.FC1O[SiH2]1",
 "reactions_ev": [
  {
   "product": "C[C@@H]1[C@H](Cl)[C@@H]1C[Si@@H]1O[C@H]1F",
   "barrier": 1.01,
   "reaction_energy": -1.95,
   "type": "addition"
  }
 ]
}

* * *

{
 "reactant": "C[C@H](S)C[C@@](C)(N)C=O",
 "reactions_ev": [
  {
   "product": "C[C@H]1C[C@@](C)(N)[C@H](O)S1",
   "barrier": 1.77,
   "reaction_energy": -0.5
  },
  {
   "product": "C=O.C[C@H]1C[C@@](C)(N)S1",
   "barrier": 2.74,
   "reaction_energy": 1.04,
   "type": "loss of formaldehyde"
  },
  {
   "product": "C/C(C=O)=C/C(C)S.N",
   "barrier": 2.91,
   "reaction_energy": 0.58,
   "type": "loss of ammonia"
  },
  {
   "product": "C[C@@]1(N)C[C@@H](S)C[C@@H]1O",
   "barrier": 3.23,
   "reaction_energy": -0.34
  }
 ]
}